Substituent effects on [R]c1ccco1 with vinyl alcohol (addition), calculated (electronic energies, gas phase; relative to separate molecules; lowest routes found; ±1.8 kJ/mol)

R = methyl: C=CO.Cc1ccco1 → CC1(CC=O)CC=CO1

| R | barrier relative to R = H (kJ/mol) | reaction energy (kJ/mol) |
|---|---|---|
| silyl | 6 | -36 |
| methoxycarbonyl | 6 | -49 |
| H | 0 | -64 |
| methoxymethyl | -1 | -69 |
| carboxy | 8 | -53 |
| allyl | 0 | -62 |
| ethyl | -2 | -61 |
| methyl | 2 | -62 |
| methylthio | 0 | -62 |
| propargyl | -1 | -69 |
| amino | -11 | -78 |
| cyclopropyl | -3 | -62 |
(R = H: 144 kJ/mol)